Computed reactant, transition state and product (electronic energies, gas phase; from a machine-learned potential, ±0.5 kcal/mol)

O=N[C@]12C[C@H]1S2 → C=CC(=S)N=O

9
reactant, positions in Å
O 1.03 1.94 -0.78
N 0.36 1.73 0.22
C 0.28 0.35 0.55
C 0.37 -0.84 -0.35
C -0.96 -0.41 0.18
S -0.67 -0.28 1.92
H 0.82 -1.74 0.05
H 0.57 -0.62 -1.39
H -1.79 0.03 -0.34

9
transition state, 26.1 kcal/mol above the reactant
O 0.95 2.05 -0.76
N 0.53 1.82 0.38
C 0.19 0.61 0.77
C 0.23 -1.08 -0.52
C -0.79 -0.35 0.13
S -0.69 -0.28 1.94
H 0.93 -1.64 0.07
H 0.34 -1.02 -1.59
H -1.67 0.05 -0.36

9
product, -22.6 kcal/mol relative to the reactant
O 1.39 1.71 0.58
N 1.21 0.64 1.11
C -0.20 0.20 1.06
C 0.11 -0.50 -1.28
C -0.65 -0.40 -0.18
S -1.04 0.38 2.43
H 1.13 -0.12 -1.32
H -0.28 -0.96 -2.17
H -1.66 -0.79 -0.16

Changing bonds at start, saddle and product (Å; atoms numbered as listed): C3–C4 1.50, 2.13, 2.46; C5–S6 1.77, 1.82, 2.75


Cl[C@@H]1[C@H]2N=C[C@@H]1O2 → Cl[C@H]1[C@@H]2N=CO[C@H]12 ([1,3] shift of a group)

11
reactant, positions in Å
Cl 2.39 -0.01 -0.93
C 0.99 0.05 0.13
C -0.26 0.77 -0.46
C -1.19 0.49 0.72
N -1.03 -0.75 1.00
C -0.04 -1.10 -0.06
O -0.52 -0.43 -1.24
H 1.31 0.28 1.14
H -0.23 1.70 -1.00
H -1.81 1.18 1.28
H 0.20 -2.15 -0.17

11
transition state, 29.7 kcal/mol above the reactant
Cl 2.57 0.89 -0.67
C 1.17 0.26 0.11
C -0.19 0.60 -0.54
C -1.00 0.49 0.70
N -1.00 -0.80 1.00
C -0.46 -1.38 -0.10
O -0.53 -0.60 -1.23
H 1.26 0.28 1.19
H -0.23 1.47 -1.18
H -1.36 1.27 1.36
H -0.41 -2.44 -0.22

11
product, -21.5 kcal/mol relative to the reactant
Cl 1.90 2.04 0.26
C 1.03 0.52 0.26
C -0.01 0.37 -0.79
C -0.42 0.56 0.66
N -0.96 -0.71 1.07
C -0.87 -1.47 0.05
O -0.37 -0.96 -1.11
H 1.63 -0.33 0.55
H -0.11 1.07 -1.61
H -0.84 1.46 1.08
H -1.17 -2.50 0.01

Changing bonds at start, saddle and product (Å; atoms numbered as listed): C2–C6 1.55, 2.32, 2.76; C2–C4 2.30, 2.26, 1.50


Cl[SiH2]C1CC1 → CC/C=[SiH]/Cl

12
reactant, positions in Å
Si 0.32 -1.19 -1.06
Cl 0.08 -3.13 -0.43
C -0.60 -0.04 0.02
C 0.06 0.51 1.27
C -0.13 1.41 0.09
H 1.75 -0.86 -0.99
H -0.15 -1.14 -2.46
H -1.68 -0.17 0.10
H -0.56 0.66 2.13
H 1.07 0.18 1.48
H -0.90 2.17 0.15
H 0.74 1.69 -0.48

12
transition state, 68.4 kcal/mol above the reactant
Si -0.21 -1.14 -0.97
Cl -0.19 -3.18 -1.21
C -0.71 -0.60 0.66
C 0.06 0.62 1.05
C 0.61 1.26 -0.16
H 1.08 -0.28 -0.92
H -0.87 -0.65 -2.20
H -1.43 -1.03 1.34
H -0.66 1.34 1.49
H 0.81 0.43 1.83
H -0.09 1.67 -0.88
H 1.62 1.65 -0.20

12
product, +17.6 kcal/mol relative to the reactant
Si -0.53 -1.51 -0.96
Cl -1.29 -3.38 -1.21
C -0.44 -0.81 0.59
C 0.10 0.55 0.95
C 0.62 1.36 -0.23
H 1.43 0.84 -0.74
H -0.11 -0.95 -2.24
H -0.81 -1.41 1.41
H -0.68 1.12 1.46
H 0.91 0.43 1.68
H -0.18 1.54 -0.96
H 0.99 2.33 0.09

Bond lengths, start to saddle to product (Å; atoms in order): Si1–H6 1.47, 1.55, 3.07; C3–C5 1.52, 2.42, 2.54; C5–H6 3.14, 1.78, 1.09